Calculated reactions, lowest barriers found (gas phase, electronic energies; relative to separate molecules; products apart, ions in contact; closed-shell steps only)

Reactant: C#CCCC(C=O)OC(C)=O
Product: CC(=O)O[C@@H]1CC=C=C[C@H]1O
Barrier: 53.6 ± 0.4 kcal/mol
Reaction energy: 14.4 ± 0.4 kcal/mol

Reactant: C#CCCC(C=O)OC(C)=O
Product: C#CC/C=C/C=O.CC(=O)O
Barrier: 55.1 ± 0.4 kcal/mol
Reaction energy: 11.9 ± 0.4 kcal/mol

Reactant: C#CCCC(C=O)OC(C)=O
Product: CC(=O)OC1CC=C=COC1
Barrier: 61.4 ± 0.4 kcal/mol
Reaction energy: 13.0 ± 0.4 kcal/mol

Reactant: C#CCCC(C=O)OC(C)=O
Product: C#CCCC=C=O.CC(=O)O
Barrier: 73.3 ± 0.5 kcal/mol
Reaction energy: 13.5 ± 0.4 kcal/mol

* * *

Reactant: CC1=C(O)C(C)(C)NC1C
Product: CC1=C(O)C(C)(C)[NH2+][C-]1C
Barrier: 76.6 ± 0.7 kcal/mol
Reaction energy: 53.8 ± 0.7 kcal/mol

Reactant: CC1=C(O)C(C)(C)NC1C
Product: CC(C)=NC(C)/C(C)=C/O
Barrier: 82.8 ± 0.8 kcal/mol
Reaction energy: 14.0 ± 0.7 kcal/mol

Reactant: CC1=C(O)C(C)(C)NC1C
Product: CC(=C=O)C(C)NC(C)C
Barrier: 83.8 ± 0.7 kcal/mol
Reaction energy: 16.0 ± 0.7 kcal/mol

Reactant: CC1=C(O)C(C)(C)NC1C
Product: C.CC1=C(O)C(C)(C)N=C1
Barrier: 88.0 ± 2.1 kcal/mol
Reaction energy: 8.1 ± 0.7 kcal/mol

* * *

Reactant: C=C(C=O)SC
Product: CSC1=COC1
Barrier: 55.0 ± 0.4 kcal/mol
Reaction energy: 28.7 ± 0.4 kcal/mol

Reactant: C=C(C=O)SC
Product: C=C=CO.C=S
Barrier: 62.4 ± 0.4 kcal/mol
Reaction energy: 53.9 ± 0.4 kcal/mol

Reactant: C=C(C=O)SC
Product: CSC(C)=C=O
Barrier: 69.1 ± 0.4 kcal/mol
Reaction energy: 1.9 ± 0.4 kcal/mol

Reactant: C=C(C=O)SC
Product: C=C([S-])/C=[O+]\C
Barrier: 72.2 ± 0.5 kcal/mol
Reaction energy: 46.9 ± 2.0 kcal/mol

Reactant: C=C(C=O)SC
Product: C=[S+]/C(C)=C\[O-]
Barrier: 78.8 ± 2.0 kcal/mol
Reaction energy: 25.7 ± 0.4 kcal/mol

* * *

Reactant: CO[C@@H](CO)[C@H](C)[Si](C)(C)O
Product: COC(C)(CCO)[Si](C)(C)O
Barrier: 91.4 ± 0.8 kcal/mol
Reaction energy: 3.7 ± 0.8 kcal/mol

Reactant: CO[C@@H](CO)[C@H](C)[Si](C)(C)O
Product: CO[C@@H](O)C[C@H](C)[Si](C)(C)O
Barrier: 99.1 ± 0.8 kcal/mol
Reaction energy: -8.7 ± 0.8 kcal/mol

* * *

Reactant: C1CNSSC1.CCOCCBr
Product: CCOCC[NH+]1CCCSS1.[Br-]
Barrier: 55.7 ± 0.9 kcal/mol
Reaction energy: -6.9 ± 0.9 kcal/mol

* * *

Reactant: CC(C=O)C(C)(C)C
Product: C/C=C/O.C=C(C)C
Barrier: 56.9 ± 0.3 kcal/mol
Reaction energy: 29.7 ± 0.3 kcal/mol

Reactant: CC(C=O)C(C)(C)C
Product: C/C(=C/O)C(C)(C)C
Barrier: 74.5 ± 0.3 kcal/mol
Reaction energy: 9.5 ± 0.3 kcal/mol

Reactant: CC(C=O)C(C)(C)C
Product: CC(=O)CC(C)(C)C
Barrier: 76.1 ± 0.4 kcal/mol
Reaction energy: -7.4 ± 0.3 kcal/mol

Reactant: CC(C=O)C(C)(C)C
Product: CC(=C=O)C(C)(C)C.[H][H]
Barrier: 78.8 ± 0.3 kcal/mol
Reaction energy: 34.0 ± 0.3 kcal/mol

Reactant: CC(C=O)C(C)(C)C
Product: C=CC(C)(C)C.C=O
Barrier: 79.6 ± 0.3 kcal/mol
Reaction energy: 30.4 ± 0.3 kcal/mol

Reactant: CC(C=O)C(C)(C)C
Product: C/C=C/OC(C)(C)C
Barrier: 84.7 ± 2.0 kcal/mol
Reaction energy: 13.1 ± 0.3 kcal/mol

Reactant: CC(C=O)C(C)(C)C
Product: C[C@@H]1[C@@H](O)CC1(C)C
Barrier: 86.6 ± 0.4 kcal/mol
Reaction energy: 9.8 ± 0.3 kcal/mol

Reactant: CC(C=O)C(C)(C)C
Product: C.CC(C)=C(C)C=O
Barrier: 98.6 ± 0.3 kcal/mol
Reaction energy: 14.7 ± 0.3 kcal/mol